Lowest calculated barriers found (gas phase, electronic energies; machine-learned potential, ±0.6 kcal/mol)

From C[C@@]1(N=O)CC[C@]1(O)S
→ C/C(CCC(O)=S)=[NH+]\[O-]: Ea = 25.5 kcal/mol, ΔE -23.9 kcal/mol
→ CCC(C)(N=O)C(=O)S: Ea = 80.5 kcal/mol, ΔE -17.7 kcal/mol